Loss of ketene, calculated (electronic energies, gas phase; reactants and products apart; closed-shell steps only; machine-learned potential, ±0.03 eV)

(reaction energy; eV)
C#COC(=N)Cl.O/C(F)=N\CS>>C=C=O.N#CCl.O/C(F)=N\CS  -0.89
C#COPCF>>C=C=O.FC=P  -0.15
C=C(O)N1C=CC1CF>>C=C=O.FCC1C=CN1  0.75
CC=C=C(CC)SC(C)=O>>C/C=C\C(=S)CC.C=C=O  0.83
COBCC(C)=O>>C=C=O.CBOC  1.22
C=C(O)C(C)(N)CCl>>C=C=O.CC(N)CCl  0.89